Easiest reactions found, calculated (gas phase, electronic energies; relative to the pair in contact; products in contact; from a machine-learned potential)

Start: C=[N+]([O-])[O-].FC(F)(F)OCCBr

| product | reaction energy (kJ/mol) | barrier (kJ/mol) |
|---|---|---|
| O=[N+]([O-])CCCOC(F)(F)F.[Br-] | -162 ± 4 | 63 ± 4 |
| C=[N+]([O-])OCCOC(F)(F)F.[Br-] | -51 ± 4 | 66 ± 4 |
| C[N+](=O)[O-].FC(F)(F)OC[CH-]Br | 109 ± 4 | 126 ± 4 |
| O=[N+]([O-])CCCBr.[O-]C(F)(F)F | -162 ± 4 | 252 ± 9 |